Computed activation energies (electronic energies, gas phase; relative to separate molecules; closed-shell steps only)

# C/[B-](C#[O+])=C\F.CC(Br)OCO
→ CB(CF)C(=O)OCOC(C)Br: barrier 113 ± 4 kJ/mol  (addition)


# CC1=CSC(N)N1
→ CC(=C/[S-])/[NH+]=C\N: barrier 87 ± 2 kJ/mol  (ring opening)
→ C/C(N)=C/SC=N: barrier 186 ± 2 kJ/mol
→ Cc1cscn1.N: barrier 196 ± 2 kJ/mol  (loss of ammonia)


# C=C1O[C@](F)(Cl)N(C)[C@H]1O
→ C=C(C=O)OC(F)(Cl)NC: barrier 206 ± 3 kJ/mol
→ C=NC(F)(Cl)O/C(C)=C/O: barrier 288 ± 3 kJ/mol


# ONOCCC1CC1
→ N=O.OCCC1CC1: barrier 182 ± 2 kJ/mol


# Fc1cnc(Cl)[nH]1.NOC1=COC1
→ NO[C@H]1CO[C@@H]1n1cc(F)nc1Cl: barrier 137 ± 4 kJ/mol  (addition)


# CC(C)(C)O[N+](=O)/C=C\OC(F)(F)F
→ CC(C)(C)O[N+](=O)C(F)(F)O/C=C\F: barrier 347 ± 4 kJ/mol